Calculated reactions, lowest barriers found (gas phase, electronic energies; products apart; from a machine-learned potential, ±0.5 kcal/mol)

**CS(=O)NC(=O)NCN**

| product | barrier (kcal/mol) | reaction energy (kcal/mol) |
|---|---|---|
| C[S+](O)/N=C(\[O-])NCN | 34.5 | +11.2 |
| CS(=O)/N=C(\[O-])[NH2+]CN | 46.7 | +25.3 |
| CS(N)=O.NCN=C=O | 52.5 | +18.4 |

**N#CCNC(N)=O**

| product | barrier (kcal/mol) | reaction energy (kcal/mol) |
|---|---|---|
| N#CC/N=C(\N)O | 47.5 | +12.3 |
| N#CCNC(=N)O | 48.4 | +16.0 |
| N#CC/N=C(/[NH3+])[O-] | 49.0 | +31.4 |
| N#CCN.N=C=O | 51.7 | +21.6 |
| N=C1CNC(=N)O1 | 79.1 | +13.6 |
| N=C1CNC(=O)N1 | 80.4 | -7.4 |

**CC(=O)NC(N)=O**

| product | barrier (kcal/mol) | reaction energy (kcal/mol) |
|---|---|---|
| CC(=N)O.N=C=O | 34.9 | +33.3 |
| CC(=O)/N=C(\N)O | 42.2 | +13.8 |
| C/C(O)=N\C(N)=O | 46.2 | +14.9 |
| CC(=O)OC(=N)N | 47.9 | +24.9 |
| CC(=N)OC(N)=O | 51.5 | +19.7 |
| CC(=O)NC(=N)O | 58.7 | +17.4 |
| CC(=O)N=C=O.N | 59.3 | +30.2 |
| C=C(O)NC(N)=O | 59.4 | +23.6 |
| CC(N)=O.N=C=O | 64.9 | +22.7 |